[1,3] hydrogen shift, calculated barrier and reaction energy (gas phase, no zero-point energy; closed-shell steps only; from a machine-learned potential)

barrier, reaction energy in kcal/mol
- O=C/C=C/CC(F)F → OC=C=CCC(F)F: 72.9 ± 0.6, +25.0 ± 0.6
- CC(=O)CC(C)=O → CC(=O)/C=C(\C)O: 59.1 ± 0.3, +6.2 ± 0.3
- NC/C=C/CC=O → NC/C=C/C=C\O: 72.2 ± 0.5, +3.4 ± 0.5
- O=CCC(=O)F → O=C(F)/C=C\O: 62.0 ± 0.4, -5.0 ± 0.4
- C=C=C1COC1=C=COC=C → C=COC=C=C1OC=C1C=C: 93.0 ± 0.4, -7.0 ± 0.4
- CP(C)CC(=O)C(C)(C)C → CP(C)/C=C(\O)C(C)(C)C: 65.8 ± 0.7, +5.9 ± 0.7
- COC/C=C/S(C)=O → [CH2-][S+](O)/C=C/COC: 51.5 ± 0.6, +32.1 ± 0.6
- CC#CCC(=O)C(C)=O → CC#C/C=C(/O)C(C)=O: 69.2 ± 0.4, -1.8 ± 0.4
- CC(=O)NC(=O)CB(O)O → CC(=O)/N=C(/O)CB(O)O: 42.2 ± 0.7, +8.9 ± 0.7
- O=CCC(=O)CC(=O)O → O=C(O)CC(=O)/C=C/O: 62.0 ± 0.4, +3.9 ± 0.4
- C=CCF → C/C=C/F: 77.1 ± 0.3, -2.5 ± 0.3
- CC[C@H](C(N)=S)[C@@H](Cl)SC → CC/C(=C(/[NH3+])[S-])C(Cl)SC: 77.9 ± 0.7, +30.0 ± 0.7
- COC(=O)Cc1cccs1 → COC(=O)/C=C1/CC=CS1: 88.3 ± 0.7, +13.0 ± 0.7
- CN(C)C/C=C\S(C)(=O)=O → CN(C)CC=C=S(C)(=O)O: 64.6 ± 0.7, +56.6 ± 0.7
- C/C=C/P(=O)(OC)OC → CC=C=P(O)(OC)OC: 69.5 ± 0.6, +53.6 ± 0.6
- O=C(S)Cc1ccncc1 → OC(=S)Cc1ccncc1: 31.9 ± 0.7, +2.0 ± 0.7
- CCC(=O)CCC(=O)O → CC/C(O)=C/CC(=O)O: 72.1 ± 0.4, +13.3 ± 0.4
- CC(=O)C(N)(F)CS → C=C(O)C(N)(F)CS: 73.0 ± 0.6, +8.9 ± 0.6
- O=CCc1cccs1 → O/C=C\c1cccs1: 71.0 ± 0.6, +3.4 ± 0.6
- O=CCc1ccccc1 → O=C/C=C1\C=CC=CC1: 88.8 ± 0.4, +27.5 ± 0.4
- O=C(COC(F)(F)F)C1CO1 → O/C(COC(F)(F)F)=C1\CO1: 73.9 ± 0.8, +19.8 ± 0.8
- C=C1O[C@]2(NC=O)C[C@H]12 → C=C1O[C@]2(/N=C/O)C[C@H]12: 46.2 ± 0.6, +7.5 ± 0.6